Computed reactions, easiest found (gas phase, electronic energies; products apart; from a machine-learned potential, ±2 kJ/mol)

Reactant: COCC=C=CCCl
Product: C=C/C=C\CCl.C=O
Barrier: 189 kJ/mol
Reaction energy: -18 kJ/mol

Reactant: COCC=C=CCCl
Product: C=C/C=C/CCl.C=O
Barrier: 190 kJ/mol
Reaction energy: -24 kJ/mol

Reactant: COCC=C=CCCl
Product: C=C/C(Cl)=C/COC
Barrier: 200 kJ/mol
Reaction energy: -64 kJ/mol

Reactant: COCC=C=CCCl
Product: C=CC#CCOC.Cl
Barrier: 213 kJ/mol
Reaction energy: 69 kJ/mol

Reactant: NC=C=CC(F)(F)F
Product: N=C/C=C\C(F)(F)F
Barrier: 214 kJ/mol
Reaction energy: -62 kJ/mol

Reactant: NC=C=CC(F)(F)F
Product: N=C/C=C/C(F)(F)F
Barrier: 214 kJ/mol
Reaction energy: -72 kJ/mol

Reactant: NC=C=CC(F)(F)F
Product: FC(F)(F)C1[C-]=C[NH2+]1
Barrier: 286 kJ/mol
Reaction energy: 258 kJ/mol

Reactant: NC=C=CC(F)(F)F
Product: F.NC#CC=C(F)F
Barrier: 307 kJ/mol
Reaction energy: 119 kJ/mol

Reactant: NC=C=CC(F)(F)F
Product: N=CC#CC(F)(F)F.[H][H]
Barrier: 340 kJ/mol
Reaction energy: 172 kJ/mol

Reactant: NC=C=CC(F)(F)F
Product: F.NC=C=C=C(F)F
Barrier: 350 kJ/mol
Reaction energy: 167 kJ/mol

Reactant: NC=C=CC(F)(F)F
Product: N/C=C1\C(F)C1(F)F
Barrier: 357 kJ/mol
Reaction energy: 101 kJ/mol

Reactant: C=CCC=C=COC
Product: C#CC(CC=C)OC
Barrier: 152 kJ/mol
Reaction energy: 8 kJ/mol

Reactant: C=CCC=C=COC
Product: CO/C=C1/C[C@H]2C[C@@H]12
Barrier: 156 kJ/mol
Reaction energy: -1 kJ/mol

Reactant: C=CCC=C=COC
Product: C#CCCC=C.C=O
Barrier: 224 kJ/mol
Reaction energy: 47 kJ/mol